Calculated reactions, lowest barriers found (electronic energies, gas phase; products apart; ±2 kJ/mol)

**CCBC1CCOC1**
1. CC[BH2-]C1C=[O+]CC1; activation energy 87 kJ/mol, energy change +81 kJ/mol
2. CB(C)C1CCOC1; activation energy 234 kJ/mol, energy change -59 kJ/mol
3. C=C(BCC)CCO; activation energy 253 kJ/mol, energy change +25 kJ/mol
4. BCC.C1=COCC1; activation energy 304 kJ/mol, energy change +123 kJ/mol
5. C=CC(BCC)CO; activation energy 357 kJ/mol, energy change +34 kJ/mol

**C/N=C(\C)C(N)N(C)N**
1. CN/C(C)=C\N.CN=N; activation energy 159 kJ/mol, energy change +86 kJ/mol
2. C/N=C(\C)C=N.CNN; activation energy 365 kJ/mol, energy change +81 kJ/mol